Calculated reaction path (electronic energies, gas phase; ±0.5 kcal/mol)

COc1ccc(/C(C)=N/O)cc1 → CO.COc1ccc(C#N)cc1 (loss of methanol)

Reactant (Å):
C -0.308 1.979 1.077
C 0.850 2.908 0.874
N -1.318 2.239 1.824
O -1.218 3.499 2.434
C -0.326 0.667 0.398
C 0.835 0.139 -0.153
C 0.847 -1.108 -0.780
C -0.331 -1.840 -0.861
O -0.442 -3.061 -1.445
C 0.741 -3.622 -1.981
C -1.511 -1.317 -0.319
C -1.507 -0.086 0.300
H 1.713 2.570 1.448
H 0.595 3.910 1.201
H 1.133 2.929 -0.176
H -2.035 3.540 2.934
H 1.763 0.690 -0.096
H 1.771 -1.484 -1.190
H 1.504 -3.743 -1.210
H 1.138 -3.006 -2.789
H 0.461 -4.595 -2.369
H -2.417 -1.899 -0.403
H -2.418 0.314 0.716

Transition state (Å), 99.8 kcal/mol above it:
C -0.539 1.662 1.483
C 0.577 3.147 0.645
N -1.107 2.008 2.491
O -0.410 3.879 2.336
C -0.463 0.442 0.691
C 0.744 0.011 0.153
C 0.815 -1.163 -0.595
C -0.343 -1.903 -0.822
O -0.389 -3.055 -1.532
C 0.836 -3.547 -2.043
C -1.563 -1.465 -0.297
C -1.622 -0.311 0.455
H 1.495 2.771 1.074
H 0.600 4.227 0.562
H 0.292 2.687 -0.297
H -1.221 4.239 1.948
H 1.649 0.574 0.330
H 1.767 -1.482 -0.986
H 1.544 -3.749 -1.238
H 1.279 -2.844 -2.751
H 0.595 -4.472 -2.555
H -2.448 -2.056 -0.487
H -2.563 0.023 0.870

Product (Å), at -17.8 kcal/mol:
C -1.154 1.389 1.341
C 1.507 4.114 1.087
N -1.246 2.367 1.955
O 1.268 3.912 2.464
C -1.012 0.187 0.578
C 0.251 -0.212 0.152
C 0.408 -1.373 -0.595
C -0.713 -2.140 -0.914
O -0.674 -3.280 -1.635
C 0.593 -3.710 -2.107
C -1.983 -1.741 -0.483
C -2.134 -0.587 0.256
H 2.526 4.476 0.984
H 0.829 4.856 0.659
H 1.409 3.188 0.514
H 0.369 3.584 2.553
H 1.114 0.387 0.405
H 1.394 -1.664 -0.918
H 1.268 -3.924 -1.278
H 1.041 -2.960 -2.761
H 0.407 -4.616 -2.670
H -2.832 -2.356 -0.743
H -3.114 -0.277 0.588

Changing bonds at start, saddle and product (Å; atoms numbered as listed): C1–C2 1.50, 2.04, 3.82; N3–O4 1.40, 2.00, 2.99; C2–O4 2.66, 2.09, 1.41


CCOC(C)(S)Br → Br.CCOC(C)=S (loss of hydrogen bromide)

Reactant (Å):
C -0.243 -2.319 1.028
C -0.684 -0.895 0.812
O 0.125 -0.353 -0.241
C 0.201 1.003 -0.349
C 1.020 1.334 -1.574
S -1.468 1.743 -0.387
Br 1.206 1.766 1.233
H -0.347 -2.897 0.113
H -0.858 -2.779 1.800
H 0.797 -2.350 1.346
H -0.544 -0.291 1.711
H -1.732 -0.843 0.515
H 1.996 0.861 -1.489
H 1.143 2.408 -1.667
H 0.499 0.948 -2.448
H -1.030 3.006 -0.392

Transition state (Å), 21.6 kcal/mol above it:
C -0.212 -2.267 1.120
C -0.784 -0.931 0.736
O 0.069 -0.408 -0.333
C -0.035 0.817 -0.693
C 0.968 1.251 -1.700
S -1.451 1.764 -0.361
Br 1.226 2.426 1.277
H -0.230 -2.958 0.280
H -0.811 -2.686 1.926
H 0.810 -2.157 1.471
H -0.739 -0.199 1.540
H -1.797 -0.997 0.350
H 1.921 0.768 -1.515
H 1.071 2.329 -1.679
H 0.578 0.946 -2.676
H -0.505 2.647 0.267

Product (Å), at -2.9 kcal/mol:
C -1.166 -2.623 -0.015
C -1.177 -1.149 0.297
O 0.029 -0.590 -0.259
C 0.265 0.701 -0.089
C 1.580 1.085 -0.695
S -0.729 1.733 0.706
Br 1.617 4.643 0.801
H -1.157 -2.796 -1.088
H -2.060 -3.083 0.401
H -0.296 -3.103 0.426
H -1.187 -0.950 1.367
H -2.028 -0.634 -0.149
H 2.344 1.052 0.082
H 1.541 2.100 -1.079
H 1.849 0.385 -1.481
H 0.651 3.575 0.783

Changing bonds at start, saddle and product (Å; atoms numbered as listed): C4–Br7 2.02, 2.84, 4.26; S6–H16 1.34, 1.44, 2.30; Br7–H16 3.03, 2.02, 1.44


NCC/C=N\O → C=CNO.C=N

Reactant (Å):
C -0.918 -0.811 0.551
C -0.709 0.642 0.287
N -0.176 -1.598 1.230
O 0.926 -0.923 1.788
C -0.097 0.865 -1.106
N 1.220 0.283 -1.311
H -1.767 -1.317 0.105
H -0.055 1.066 1.046
H -1.673 1.151 0.341
H 1.353 -1.624 2.285
H -0.767 0.459 -1.867
H -0.030 1.937 -1.288
H 1.178 -0.722 -1.187
H 1.857 0.619 -0.600

Transition state (Å), 53.9 kcal/mol above it:
C 1.106 -0.506 0.402
C 0.482 0.203 1.390
N 0.513 -1.353 -0.466
O -0.763 -1.762 0.090
C -0.395 1.473 -0.457
N -0.685 0.594 -1.390
H 2.102 -0.229 0.075
H 1.059 0.893 1.989
H -0.483 -0.107 1.757
H -0.847 -2.646 -0.271
H -1.152 1.868 0.208
H 0.536 2.017 -0.530
H 0.053 -0.409 -1.283
H -1.622 0.228 -1.260

Product (Å), at +29.8 kcal/mol:
C 1.294 -0.891 0.830
C 0.988 -1.115 2.107
N 0.519 -1.218 -0.289
O -0.840 -1.447 0.075
C -1.039 2.466 -1.588
N -0.769 1.246 -1.362
H 2.241 -0.455 0.540
H 1.702 -0.861 2.874
H 0.044 -1.547 2.395
H -1.006 -2.330 -0.262
H -1.876 2.998 -1.139
H -0.405 3.024 -2.270
H 0.488 -0.442 -0.945
H -1.434 0.833 -0.708

Bond lengths, start to saddle to product (Å; atoms in order): C2–C5 1.54, 2.41, 5.53; N6–H13 1.01, 1.25, 2.15; N3–H13 2.91, 1.33, 1.02